Ring closure (ring of 4), calculated barrier and reaction energy (electronic energies, gas phase; closed-shell steps only; from a machine-learned potential)

(barrier, reaction energy; kJ/mol)
- C/C=C/C(C)=C(Cl)Cl → CC1=CC(C)C1(Cl)Cl: 181 ± 2, 21 ± 2
- CC1=C=CC=CS1 → CC1=C2C=CC2S1: 250 ± 2, 94 ± 2
- CC(C)=C(Br)C1=CC(=O)C1 → CC1(C)C(Br)=C2CC(=O)C21: 238 ± 3, 139 ± 3
- C=C(S)/C(C#N)=C/O → N#CC1=C(S)CC1O: 150 ± 2, 39 ± 2
- NN/C=N/C(N)=C=S → NNC1N=C(N)C1=S: 71 ± 2, -21 ± 2
- CC/C(Cl)=C/C(C)=N → CCC1(Cl)C=C(C)N1: 213 ± 2, 61 ± 2
- C=NC(=C=NC)/C=C/C → C=NC1=CC(C)/C1=N/C: 138 ± 3, -14 ± 3
- C=C(N)/C(CCl)=C(/Cl)SC → CSC1(Cl)CC(N)=C1CCl: 140 ± 3, 0 ± 3
- C=C/C(=C\Cl)N=O → C=CC1=NOC1Cl: 113 ± 2, -25 ± 2
- C=C/C(=C\Cl)N=O → O=NC1=CCC1Cl: 210 ± 2, 29 ± 9